Calculated reaction energies (gas phase, electronic energies; products apart; ±0.02 eV)

{"reactant": "[N-]=[N+]=NCC(=O)O", "reactions_ev": [{"product": "N#N.N=CC(=O)O", "reaction_energy": -2.22, "type": "loss of nitrogen"}, {"product": "[NH-][N+]1=NCC(=O)O1", "reaction_energy": 2.04}, {"product": "N=N/N=C\\C(=O)O", "reaction_energy": 0.82, "type": "[1,4] hydrogen shift"}, {"product": "C=N/N=N\\C(=O)O", "reaction_energy": 0.86, "type": "[1,4] shift of a group"}, {"product": "C#N.N#N.O=CO", "reaction_energy": -1.76}, {"product": "C=C(O)ON=[N+]=[N-]", "reaction_energy": 2.99, "type": "[3,3] sigmatropic shift"}]}